Computed reactions and their energies (gas phase, electronic energies; from a machine-learned potential, ±0.02 eV)

Reactant: NOO[C@H]1C[C@@H]1S
Product: NOC(S)CC=O
Reaction energy: -2.90 eV